Computed reactions, easiest found (electronic energies, gas phase; reactants and products apart; machine-learned potential)

# CS(=O)Cc1ccncc1
→ [CH2-][S+](O)Cc1ccncc1: ΔE = 29.3 ± 0.7 kcal/mol   Ea = 51.0 ± 0.7 kcal/mol  ([1,3] hydrogen shift)
→ O=S1CC2=CCN=CC2C1: ΔE = 16.9 ± 0.7 kcal/mol   Ea = 91.5 ± 0.7 kcal/mol

# COCNC(=O)Nc1ccc(C#N)cc1
→ C=NC(=O)Nc1ccc(C#N)cc1.CO: ΔE = 21.7 ± 1.1 kcal/mol   Ea = 50.7 ± 1.1 kcal/mol  (loss of methanol)
→ COCNC(=O)/N=C1\C=CC(C#N)=CC1: ΔE = 30.4 ± 1.1 kcal/mol   Ea = 78.9 ± 1.1 kcal/mol  ([1,3] hydrogen shift)

# Cc1ccc(NC(=O)NCl)cc1
→ Cc1ccc([NH2+]/C([O-])=N/Cl)cc1: ΔE = 23.7 ± 0.8 kcal/mol   Ea = 42.6 ± 0.8 kcal/mol  ([1,3] hydrogen shift)
→ Cc1ccc(/N=C(/O)NCl)cc1: ΔE = 12.3 ± 0.8 kcal/mol   Ea = 44.6 ± 0.8 kcal/mol  ([1,3] hydrogen shift)
→ CC1=CC/C(=[NH+]\C([O-])=N\Cl)C=C1: ΔE = 39.9 ± 0.8 kcal/mol   Ea = 46.8 ± 0.8 kcal/mol  ([1,5] hydrogen shift)
→ CC1=CC/C(=[NH+]/C([O-])=N/Cl)C=C1: ΔE = 43.5 ± 0.9 kcal/mol   Ea = 64.3 ± 0.9 kcal/mol  ([1,5] hydrogen shift)
→ CC1C=CC(=NC(=O)NCl)C=C1: ΔE = 25.9 ± 0.8 kcal/mol   Ea = 108.6 ± 0.9 kcal/mol  ([1,5] hydrogen shift)

# CC(N)C(O)=S.OCCC#CF
→ C[C@H](N)[C@H](O)SC(F)=C=CCO: ΔE = -17.5 ± 0.8 kcal/mol   Ea = 27.4 ± 0.9 kcal/mol  (addition)
→ CC(N)C(=O)S.OCCC#CF: ΔE = -2.0 ± 0.8 kcal/mol   Ea = 42.0 ± 0.8 kcal/mol  (hydrogen shift, carried by another molecule)
→ CC(N)C(=S)O/C(F)=C/CCO: ΔE = -39.2 ± 0.8 kcal/mol   Ea = 51.0 ± 0.8 kcal/mol  (addition)

# CC(C)(N)OC(N)F
→ CC(C)(N)OC=N.F: ΔE = 9.0 ± 0.6 kcal/mol   Ea = 34.8 ± 0.6 kcal/mol  (loss of hydrogen fluoride)
→ CC(C)=N.NC(O)F: ΔE = 13.1 ± 0.6 kcal/mol   Ea = 42.6 ± 0.6 kcal/mol
→ C=C(C)N.NC(O)F: ΔE = 16.9 ± 0.6 kcal/mol   Ea = 46.8 ± 0.6 kcal/mol
→ CC(C)(N)O.N=CF: ΔE = 17.7 ± 0.6 kcal/mol   Ea = 60.7 ± 0.6 kcal/mol
→ C=C(C)OC(N)F.N: ΔE = 21.4 ± 0.6 kcal/mol   Ea = 75.9 ± 0.6 kcal/mol  (loss of ammonia)

# C=C=CC([SiH3])C(C)C
→ C=C[C@H]1[SiH2][C@H]1C(C)C: ΔE = -3.2 ± 0.6 kcal/mol   Ea = 46.1 ± 2.1 kcal/mol
→ C=C/C=C/[SiH3].C=CC: ΔE = 8.2 ± 0.6 kcal/mol   Ea = 54.0 ± 0.6 kcal/mol  (loss of propene)
→ C=C/C=C\[SiH3].C=CC: ΔE = 9.6 ± 0.6 kcal/mol   Ea = 54.6 ± 0.6 kcal/mol  (loss of propene)
→ C#C/C=C/C(C)C.[SiH4]: ΔE = 26.8 ± 0.6 kcal/mol   Ea = 65.7 ± 0.6 kcal/mol
→ C#CC.CC(C)C=[SiH2]: ΔE = 40.7 ± 0.6 kcal/mol   Ea = 65.8 ± 0.6 kcal/mol
→ C#CC([SiH2]C)C(C)C: ΔE = -11.3 ± 0.6 kcal/mol   Ea = 70.0 ± 0.6 kcal/mol
→ C#C/C=C\C(C)C.[SiH4]: ΔE = 26.4 ± 0.6 kcal/mol   Ea = 71.0 ± 0.6 kcal/mol

# CNC(=O)Nc1ccncc1
→ C[NH2+]/C([O-])=N/c1ccncc1: ΔE = 26.8 ± 0.8 kcal/mol   Ea = 44.7 ± 0.8 kcal/mol  ([1,3] hydrogen shift)
→ C/N=C(/O)Nc1ccncc1: ΔE = 17.8 ± 0.8 kcal/mol   Ea = 46.9 ± 0.8 kcal/mol  ([1,3] hydrogen shift)
→ CN=C=O.Nc1ccncc1: ΔE = 20.4 ± 0.8 kcal/mol   Ea = 51.9 ± 0.8 kcal/mol
→ CNC(=O)/N=C1\C=CN=CC1: ΔE = 29.2 ± 0.8 kcal/mol   Ea = 78.5 ± 0.8 kcal/mol  (hydrogen shift)

# C=C/C=C1/CN1.C=CC(F)(F)F
→ FC(F)(F)[C@H]1CCC=C[C@]12CN2: ΔE = -55.2 ± 0.8 kcal/mol   Ea = 23.4 ± 0.8 kcal/mol  ([4+2] cycloaddition)
→ C=CC(CCC(F)(F)F)C1=NC1: ΔE = -29.4 ± 0.8 kcal/mol   Ea = 25.2 ± 0.8 kcal/mol  (addition)
→ C=C[C@H]1[C@H](C(F)(F)F)C[C@]12CN2: ΔE = -31.1 ± 0.8 kcal/mol   Ea = 31.9 ± 2.2 kcal/mol  ([2+2] cycloaddition)
→ C=C/C=C1/CN1CCC(F)(F)F: ΔE = -24.6 ± 0.8 kcal/mol   Ea = 42.4 ± 0.8 kcal/mol  (addition)